Isomers by computed energy, kJ/mol (electronic energies, gas phase; best shapes found; ±2 kJ/mol)

CC#C[C@@H](C)[C@H](C)C=N < CC#C[C@H]1C[C@@H](N)[C@H]1C < C=C=C=C[C@H](C)[C@@H](C)N
0, 31, 64

---

C=C(/C=C/SC)CF < C=C(/C=C\SC)CF < CSC1C=C(CF)C1
0, 7, 43

---

CCC#CC(C)(C)CS < CC/C(S)=C1/CC1(C)C < CCC1=C(CS)C1(C)C
0, 12, 73

---

C=CC(=C)S(C)=O < CS(=O)C1=CCC1 < C[S+](O)C1=C[CH-]C1 < CSOCC1=CC1 < [CH2-][S+](O)C1=CCC1
0, 45, 157, 161, 163